[1,5] shift of a group, calculated (gas phase, electronic energies; closed-shell steps only)

barrier, reaction energy in kcal/mol
C=C(C)/C=C(/C)OC(C)=O>>CC(=O)/C=C(/C)CC(C)=O  33.8 ± 0.4  -5.1 ± 0.4
CC#COC1=C(CC)C1C>>C/C=C1/O[C]C(C)=C1CC  36.2 ± 0.5  -45.1 ± 0.4
C1=CC2(CO2)OC=N1>>C1=NC2OCC(=C1)O2  49.8 ± 0.6  +29.6 ± 0.6
C=C/N=C(/N)C(=O)O>>NC(=C=O)/N=C\CO  61.4 ± 0.6  +40.8 ± 0.6
CC1=NC(=S)CC1Cl>>CC1=CCC(SCl)=N1  62.3 ± 2.1  +7.2 ± 0.6
CCC(C)/C(O)=C(/N)C=O>>C/C=C(O)\C(N)=C/OCC  78.5 ± 0.7  +29.9 ± 0.7